Isomers, calculated energies in kcal/mol (gas phase, electronic energies; best shapes found; ±0.5 kcal/mol)

| isomer | energy |
|---|---|
| C=CC#CC(=O)Br | 0.0 |
| C=CC(Br)=C=C=O | 2.8 |
| O=C=C=C=CCBr | 10.8 |
| C=CC1=C(Br)C1=O | 12.1 |
| C=C=C=C=C(O)Br | 34.3 |
| OC(Br)=C=C1C=C1 | 53.6 |